Isomers by computed energy, kcal/mol (gas phase, electronic energies; best shapes found; machine-learned potential, ±0.5 kcal/mol)

O=C1NCCCO1 < OC1=NCCC1O ≈ O=C=NCCCO < O=C/N=C/CCO
0, 15, 15, 31